Calculated reactions, lowest barriers found (gas phase, no zero-point energy; reactants and products apart; from a machine-learned potential)

**CC(=O)O.O**
  CC(O)(O)O   ΔE = 15 ± 1 kJ/mol   barrier 176 ± 1 kJ/mol  (addition)
  C.O=C(O)O   ΔE = -16 ± 1 kJ/mol   barrier 354 ± 1 kJ/mol

---

**CC(C)OC(F)N=S**
  CC(C)=O.F/C=N/S   ΔE = -47 ± 9 kJ/mol   barrier 113 ± 9 kJ/mol  (loss of acetone)
  CC(C)O/C=N/SF   ΔE = -69 ± 9 kJ/mol   barrier 166 ± 9 kJ/mol  ([1,3] shift of a group)
  CC(C)O/C(F)=[NH+]/[S-]   ΔE = -33 ± 9 kJ/mol   barrier 193 ± 9 kJ/mol  ([1,2] hydrogen shift)
  CC(C)OS/N=C\F   ΔE = -56 ± 9 kJ/mol   barrier 217 ± 9 kJ/mol  ([1,3] shift of a group)
  CC(C)O/C(F)=N\S   ΔE = -99 ± 9 kJ/mol   barrier 242 ± 9 kJ/mol  ([1,3] hydrogen shift)
  C=CC.OC(F)N=S   ΔE = 73 ± 9 kJ/mol   barrier 264 ± 9 kJ/mol  (loss of propene)
  CC(C)F.O=CN=S   ΔE = 42 ± 9 kJ/mol   barrier 272 ± 9 kJ/mol

---

**COCCC(=O)O.O=[O+][O-]**
  COC(CC(=O)O)OOO   ΔE = -213 ± 2 kJ/mol   barrier 83 ± 9 kJ/mol  (addition)
  O=C(O)CCOCOOO   ΔE = -213 ± 2 kJ/mol   barrier 84 ± 9 kJ/mol  (addition)
  COCC(OOO)C(=O)O   ΔE = -174 ± 2 kJ/mol   barrier 122 ± 9 kJ/mol  (addition)

---

**C=C(C#N)CS.N#CC(O)CF**
  OC(CF)C1=NCC(CS)=C=N1   ΔE = 116 ± 4 kJ/mol   barrier 167 ± 4 kJ/mol  ([4+2] cycloaddition)
  N#C[C@@H](O)[C@H](F)CC(=C=N)CS   ΔE = -6 ± 4 kJ/mol   barrier 359 ± 4 kJ/mol  (addition)

---

**O=C(O)CB(O)O.OO**
  O.O=C(O)CB(O)OO   ΔE = -2 ± 3 kJ/mol   barrier 79 ± 3 kJ/mol
  CB(O)O.O=C(O)OO   ΔE = 1 ± 3 kJ/mol   barrier 330 ± 3 kJ/mol

---

**C=CP1CC1C**
  C=CC/P=C\C   ΔE = 18 ± 2 kJ/mol   barrier 154 ± 2 kJ/mol
  C=CC/P=C/C   ΔE = 14 ± 2 kJ/mol   barrier 202 ± 2 kJ/mol
  CC1CC=PC1   ΔE = -75 ± 2 kJ/mol   barrier 216 ± 9 kJ/mol  ([1,3] shift of a group)
  C=CPC(=C)C   ΔE = 17 ± 2 kJ/mol   barrier 224 ± 9 kJ/mol
  C=CCPC=C   ΔE = 26 ± 2 kJ/mol   barrier 242 ± 9 kJ/mol
  C/C=P\C=C\C   ΔE = -2 ± 2 kJ/mol   barrier 248 ± 2 kJ/mol
  C=C(C)/P=C\C   ΔE = 11 ± 2 kJ/mol   barrier 256 ± 2 kJ/mol
  C=C/P=C\CC   ΔE = 13 ± 2 kJ/mol   barrier 258 ± 2 kJ/mol
  C=C=PCCC   ΔE = 45 ± 2 kJ/mol   barrier 259 ± 9 kJ/mol
  C=C=PC(C)C   ΔE = 44 ± 2 kJ/mol   barrier 266 ± 9 kJ/mol

---

**C=CC1(Br)CCC=C1C**
  Br.C=CC1=C(C)C=CC1   ΔE = 57 ± 3 kJ/mol   barrier 115 ± 3 kJ/mol  (loss of hydrogen bromide)
  Br.C=C=C1CCC=C1C   ΔE = 121 ± 3 kJ/mol   barrier 178 ± 3 kJ/mol  (loss of hydrogen bromide)
  C[C@@H]1[C@]2(Br)CC=C[C@]12C   ΔE = 34 ± 3 kJ/mol   barrier 202 ± 3 kJ/mol
  C[C@@]12[C@H]3CC[C@]1(Br)[C@@H]2C3   ΔE = 67 ± 3 kJ/mol   barrier 281 ± 3 kJ/mol

---

**C=COC.COC(=O)CC(=O)O**
  COC(=O)CC(=O)OC(C)OC   ΔE = -83 ± 2 kJ/mol   barrier 107 ± 2 kJ/mol  (addition)